Computed reactions and their energies (gas phase, electronic energies; relative to separate molecules; products apart, ions in contact; closed-shell steps only; machine-learned potential, ±0.03 eV)

reactant: CN(C)C=[CH2:2].COS(=O)(=O)[CH3:1]
product: COS(=O)([O-])=[CH2:1].C[N+](C)=C[CH3:2]
bonds: broken C1-H3; formed H3-C2
reaction energy: 1.59 eV

reactant: CN(C)[CH:4]=[CH2:3].COS(=O)([CH3:1])=[O:2]
product: COS(=O)(=[CH2:1])[O:2][CH2:3][CH2:4]N(C)C
bonds: broken C1-H5; formed O2-C3, H5-C4
reaction energy: 1.69 eV


reactant: CO[S:1](C)(=O)=[O:2].C[C:3](=O)[OH:4]
product: CO[S:1](C)(=O)([O:2][C:3](C)=O)[OH:4]
bonds: broken C3-O4; formed S1-O4, O2-C3
reaction energy: 2.43 eV

reactant: CC(=O)O.COS(=O)([CH3:1])=[O:2]
product: CC(=O)O.COS(=O)(=[CH2:1])[OH:2]
bonds: broken C1-H3; formed O2-H3
reaction energy: 2.11 eV


reactant: CS(=O)([O:2][CH3:1])=[O:3].F[B:4](F)[F:5]
product: CS(=O)(=[O:2])[O:3][B:4](F)F.[CH3:1][F:5]
bonds: broken C1-O2, B4-F5; formed C1-F5, O3-B4
reaction energy: 0.69 eV

reactant: C[S:2](=O)(O[CH3:1])=[O:3].F[B:4](F)F
product: C[S:2]1(=O)([OH+:3][B-:4](F)(F)F)O[CH2:1]1
bonds: broken C1-H5; formed C1-S2, O3-H5, O3-B4
reaction energy: 1.89 eV